Computed reactions, easiest found (gas phase, electronic energies; products apart; closed-shell steps only)

reaction, barrier, reaction energy (kcal/mol)
CC(C)(S)[C@H]1O[C@H]1CO[SiH3] -> CC(C)(S)C(=O)CCO[SiH3] | 60.9 ± 2.1 | -28.4 ± 0.7
CC(C)(S)[C@H]1O[C@H]1CO[SiH3] -> CC(C)=S.[SiH3]OCC1CO1 | 87.0 ± 0.7 | 18.4 ± 0.7
C=NC(C)(N)[SiH2]O -> CC1(N)NCO[SiH2]1 | 37.9 ± 0.5 | -2.2 ± 0.5
C=NC(C)(N)[SiH2]O -> C/C(=N/CN)[SiH2]O | 65.9 ± 0.5 | -3.4 ± 0.5
C=NC(C)(N)[SiH2]O -> C=NC(=C)[SiH2]O.N | 69.7 ± 0.5 | 15.6 ± 0.5
CCOON(Br)C(=O)CC -> CCOON(CC)C(=O)Br | 76.2 ± 0.8 | -18.5 ± 0.7
CC1(Br)CCCC1 -> Br.CC1=CCCC1 | 43.3 ± 0.5 | 20.5 ± 0.6
CC1(Br)CCCC1 -> Br.C=C1CCCC1 | 44.8 ± 0.5 | 24.1 ± 0.5
CC1(Br)CCCC1 -> C[C@H]1CCC[C@H]1Br | 55.8 ± 0.5 | 1.8 ± 0.5
CC1(Br)CCCC1 -> BrCC1CCCC1 | 65.3 ± 0.5 | 4.5 ± 0.5
CC1(Br)CCCC1 -> C=C(C)CCCBr | 89.7 ± 0.6 | 17.2 ± 0.5
O=NC1=C(Cl)C2(NO2)S1 -> O=NC(=S)/C(Cl)=C1\NO1 | 26.3 ± 2.1 | 5.1 ± 0.7
O=NC1=C(Cl)C2(NO2)S1 -> O=Nc1s[nH]c(=O)c1Cl | 26.6 ± 2.1 | -78.8 ± 0.7
O=NC1=C(Cl)C2(NO2)S1 -> O=NC(=S)C1(Cl)NC1=O | 31.7 ± 2.1 | -34.2 ± 2.1
O=NC1=C(Cl)C2(NO2)S1 -> O=NC1=C(Cl)/C(=[NH+]\[O-])S1 | 40.0 ± 2.1 | -7.0 ± 0.7
CC1C(O)=C1C(N)=O -> C=CC(O)=C=C(N)O | 39.5 ± 0.6 | 4.0 ± 0.6
CC1C(O)=C1C(N)=O -> CCC(=C=O)C(N)=O | 60.2 ± 0.6 | -40.6 ± 0.6
CC1C(O)=C1C(N)=O -> CC/C(O)=C1/OC1=N | 66.1 ± 0.6 | 16.5 ± 0.6
CC1C(O)=C1C(N)=O -> CC1C=C1O.N=C=O | 66.3 ± 0.6 | 20.7 ± 0.6